Lowest calculated barriers found (electronic energies, gas phase; reactants and products apart; from a machine-learned potential)

Reactions of CC(C)(P)C1=COO1.FC1=CN=CC1

| product | barrier (kcal/mol) | reaction energy (kcal/mol) | kind |
|---|---|---|---|
| CC(C)(P)[C@@]12OO[C@@H]1[C@@H]1C[C@@]2(F)C=N1 | 16.7 ± 1.0 | -37.7 ± 1.0 | [4+2] cycloaddition |
| CC(C)(PC1(F)C=NCC1)C1=COO1 | 31.0 ± 1.0 | -25.2 ± 1.0 | addition |

Reactions of C#COC#CC.FC1=CP1

| product | barrier (kcal/mol) | reaction energy (kcal/mol) | kind |
|---|---|---|---|
| C#CO/C=C(\C)C1P=C1F | 16.2 ± 0.8 | -62.2 ± 0.7 | addition |

Reactions of FC(F)(F)Oc1cc(S)no1

| product | barrier (kcal/mol) | reaction energy (kcal/mol) | kind |
|---|---|---|---|
| [O-]/C(=C\C1=N[SH+]1)OC(F)(F)F | 33.1 ± 0.8 | +15.5 ± 0.8 | [1,5] shift of a group |
| FC(F)(F)Oc1cc(=S)[nH]o1 | 38.6 ± 0.8 | +7.4 ± 0.8 | [1,3] hydrogen shift |
| O=C(CC1=NS1)OC(F)(F)F | 68.7 ± 0.8 | -3.1 ± 0.8 |  |
| Fc1cc(S)no1.O=C(F)F | 80.0 ± 0.8 | +8.5 ± 0.8 |  |

Reactions of CC(=O)C(CO)=C(C)C

| product | barrier (kcal/mol) | reaction energy (kcal/mol) | kind |
|---|---|---|---|
| C=O.CC(C)=C=C(C)O | 49.0 ± 0.4 | +41.8 ± 0.4 | loss of formaldehyde |
| CC(C)=C1COC1(C)O | 50.9 ± 0.4 | +10.8 ± 0.4 |  |
| C=C(C)C(=C)C(C)=O.O | 57.2 ± 0.4 | +9.9 ± 0.4 | loss of water |
| C=O.CC(=O)C=C(C)C | 82.9 ± 0.4 | +16.5 ± 0.4 | loss of formaldehyde |